[R]CC([SiH3])CN (loss of ammonia): calculated barriers for 7 substituents R (electronic energies, gas phase; closed-shell steps only; lowest routes found; machine-learned potential, ±0.5 kcal/mol)

R = cyanomethyl: N#CCCC([SiH3])CN → C=C([SiH3])CCC#N.N

barrier, kcal/mol
CC([SiH3])CN → C=C(C)[SiH3].N: 65.7
NCC([SiH3])CF → C=C([SiH3])CF.N: 56.4
NCC([SiH3])CCO → C=C([SiH3])CCO.N: 64.0
NCCC([SiH3])CN → C=C([SiH3])CCN.N: 57.7
COCC([SiH3])CN → C=C([SiH3])COC.N: 61.8
N#CCCC([SiH3])CN → C=C([SiH3])CCC#N.N: 63.6
C=CCCC([SiH3])CN → C=CCCC(=C)[SiH3].N: 64.4